Calculated relative energies of isomers, kcal/mol (gas phase, electronic energies; best shapes found)

isomer,energy
C=C/C=C/C(=O)C(=O)Cl,0.0
O=C(Cl)C(=O)C1C=CC1,14.0 ± 0.6
O=C1[C@H]2C=C[C@H]2[C@]1(O)Cl,28.3 ± 0.6
O=C(Cl)[C@H]1O[C@@H]2C=C[C@@H]21,34.8 ± 0.6
O=C(Cl)[C@]1(O)[C@H]2C=C[C@H]21,40.8 ± 0.6
O=C=C(Cl)OC1C=CC1,54.7 ± 0.6

isomer,energy
CCC1CCCC=C=N1,0.0
C=C=C=NC(CC)CC,16.3 ± 0.7
C=C[C]N=C(CC)CC,20.2 ± 0.7

isomer,energy
NC1=NSNCCC1,0.0
N=CCC/C(N)=N\S,4.8 ± 0.6
C=NS/N=C(/N)CC,12.4 ± 0.6
CCCNSN=C=N,18.4 ± 0.6
N=C(N)CCCN=S,23.9 ± 2.1
NCC/C=C(/N)N=S,29.2 ± 2.1
N=CCCC(N)N=S,34.7 ± 2.1

isomer,energy
C=C(C)/C=C/O[Si](C)(C)C,0.0
C=CC/C=C/O[Si](C)(C)C,7.5 ± 0.7
C=C/C=C\CO[Si](C)(C)C,8.1 ± 0.7
C[Si](C)(C)O/C=C/C1CC1,12.6 ± 0.7
C[Si](C)(C)O[C@H]1C[C@H]2C[C@H]21,17.9 ± 0.7
C[Si](C)(C)C(C=O)C1CC1,27.8 ± 0.7
CC/C=C/[C]O[Si](C)(C)C,44.0 ± 0.7